Computed reactions and their energies (electronic energies, gas phase; ±0.02 eV)

**C/N=N/CSC#N**
1. C=NN(C)N=C=S; reaction energy 0.89 eV
2. C=NN(C)SC#N; reaction energy 0.38 eV
3. CN(C#N)N1CS1; reaction energy 0.98 eV
4. CN/N=C\SC#N; reaction energy -0.07 eV
5. C=NNCSC#N; reaction energy 0.09 eV
6. C/N=N/CC1=NS1; reaction energy 1.42 eV